Computed reactions and their energies (electronic energies, gas phase; reactants and products apart; closed-shell steps only)

From CO[C@@H]1NC(=O)S[C@]1(C)F

| product | reaction energy (kcal/mol) |
|---|---|
| CC1(F)C=NC(=O)S1.CO | 23.9 ± 0.7 |
| COC(NC(=O)F)C(C)=S | 10.3 ± 0.7 |
| C=C1SC(=O)NC1OC.F | 12.5 ± 0.7 |
| CO[C@H](N=C=O)[C@@](C)(F)S | 13.2 ± 0.7 |
| C[C@]1(F)S[C@@]2(O)CO[C@@H]1N2 | 14.8 ± 0.7 |


From NN.O=C(F)CF

| product | reaction energy (kcal/mol) |
|---|---|
| F.NNC(=O)CF | -16.7 ± 0.5 |


From C=[N+](C)[O-].CC(=O)OCC(=O)F

| product | reaction energy (kcal/mol) |
|---|---|
| CC(=O)OCC1(F)OCN(C)O1 | -14.7 ± 0.9 |


From CNC.NCC(=O)F

| product | reaction energy (kcal/mol) |
|---|---|
| CN(C)C(=O)CN.F | -11.1 ± 0.6 |
| CNC.OC1(F)CN1 | 32.3 ± 0.6 |


From CBC.O=C(F)CS

| product | reaction energy (kcal/mol) |
|---|---|
| CB(C)OC(F)CS | -46.7 ± 0.6 |
| CB(C)F.O=CCS | -38.5 ± 0.6 |
| CB(C)C(S)C(=O)F.[H][H] | -2.9 ± 0.6 |


From C#CCC(=O)F

| product | reaction energy (kcal/mol) |
|---|---|
| C#CC=C=O.F | 27.7 ± 0.4 |
| O=C(F)C1C=C1 | 14.9 ± 0.4 |
| C#C/C=C(/O)F | 18.6 ± 0.4 |
| C=C=CF.[C-]#[O+] | 21.9 ± 0.4 |
| Fc1ccco1 | -12.6 ± 0.4 |
| C=C=CC(=O)F | -4.1 ± 0.4 |
| C#CCF.[C-]#[O+] | 21.4 ± 0.4 |


From CC1(O)CCSC(=S)C1

| product | reaction energy (kcal/mol) |
|---|---|
| C=C(S)SCCC(C)=O | 15.9 ± 0.6 |
| C=C(O)CCSC(=C)S | 28.7 ± 0.6 |
| CC1=CC(=S)SCC1.O | 8.1 ± 0.6 |
| C[C@@]12CCS[C@@](S)(C1)O2 | 18.0 ± 0.6 |
| C=C(S)SC/C=C(/C)O | 25.8 ± 0.6 |
| C=CC(C)(O)CC(=S)S | 22.1 ± 0.6 |
| CC(O)(C=C=S)CCS | 29.0 ± 0.6 |
| CC(O)(CC=S)CC=S | 27.3 ± 0.6 |
| CC(=O)CCSC(C)=S | 3.1 ± 0.6 |
| CCSC(=S)CC(C)=O | 5.4 ± 0.6 |
| C.O=C1CCSC(=S)C1 | 9.8 ± 0.6 |


From C[C@@H]1ON[C@H]2NN21

| product | reaction energy (kcal/mol) |
|---|---|
| CC1=NC(N)NO1 | -46.4 ± 0.5 |
| CC1NN[C]NO1 | 2.9 ± 0.5 |
| C/N=C/ONC=N | -23.6 ± 0.5 |
| CC1ON=CN1N | -18.5 ± 0.5 |
| C=CN1NC1NO | 15.5 ± 0.5 |


From CC12N=C1CCC[SiH2]2

| product | reaction energy (kcal/mol) |
|---|---|
| C=C1[SiH2]CCCC1=N | -26.7 ± 0.6 |
| CC1(C#N)CCC[SiH2]1 | -40.5 ± 0.6 |
| CC12[NH+]=C1CCC[SiH-]2 | 39.8 ± 2.1 |
| [C-]#[N+]C1(C)CCC[SiH2]1 | -17.6 ± 0.6 |


From C=C[C@@H]1PCN[C@@H](CF)C1=C

| product | reaction energy (kcal/mol) |
|---|---|
| C=C/C=C(\C)C(CF)NC=P | 5.7 ± 0.8 |
| C=C[C@@H]1P2CN[C@@H](CF)[C@@]12C | -6.6 ± 0.8 |
| C=CC1PCNC(=C)C1=C.F | 5.1 ± 0.8 |
| C=C[C@@H]1PCN2[C@@H](CF)[C@@]12C | 9.3 ± 0.8 |


From COC1C=C(C)CC1=N

| product | reaction energy (kcal/mol) |
|---|---|
| C=O.CC1C=CC(=N)C1 | 8.8 ± 0.6 |
| C=C1C[C@@]2(N)[C@H](OC)[C@@H]12 | 39.2 ± 0.6 |
| C[OH+]/C=C/[C-](C)CC#N | 76.9 ± 0.6 |
| CC1=C=CC(=N)C1.CO | 76.9 ± 2.1 |
| COC(C#N)C=C(C)C | 4.2 ± 0.6 |


From C=C(Cl)[C@@H]1OC[C@@H]1C

| product | reaction energy (kcal/mol) |
|---|---|
| C=C(Cl)C=O.C=CC | 6.9 ± 0.6 |